Calculated reaction path (electronic energies, gas phase; machine-learned potential, ±0.02 eV)

O=C(NO)OCF → O/N=C(/O)OCF ([1,3] hydrogen shift)

11
reactant, positions in Å
O -1.4 -0.9 -0.4
C -0.5 -0.6 0.1
N -0.0 -1.1 1.3
O 0.8 -0.4 2.2
O 0.4 0.3 -0.3
C 0.1 1.0 -1.5
F -0.7 2.0 -1.2
H -0.8 -1.5 1.9
H 1.6 -0.8 2.1
H 1.0 1.4 -1.9
H -0.4 0.3 -2.1

11
transition state, 2.20 eV above the reactant
O -1.2 -1.0 -0.2
C -0.2 -0.4 0.3
N 0.1 -1.0 1.4
O 1.0 -0.4 2.3
O 0.5 0.5 -0.3
C -0.0 1.0 -1.5
F -0.9 2.0 -1.2
H -1.1 -1.5 1.0
H 1.6 -1.1 2.5
H 0.8 1.4 -2.1
H -0.6 0.3 -2.1

11
product, +0.63 eV relative to the reactant
O -1.2 -1.0 -0.2
C -0.1 -0.5 0.4
N 0.3 -1.0 1.5
O 1.5 -0.4 1.9
O 0.5 0.5 -0.3
C -0.1 1.0 -1.4
F -1.1 1.9 -1.0
H -1.6 -1.7 0.4
H 1.6 -0.9 2.7
H 0.7 1.6 -1.9
H -0.6 0.3 -2.0

Bond lengths, start to saddle to product (Å; atoms in order): N3–H8 1.01, 1.33, 2.26; O1–H8 2.45, 1.32, 0.96


C[C@H]1[C@]2(C)CN(C)[C@]12O → C=C(C)C(C)/C(O)=N/C

22
reactant, positions in Å
C 0.7 0.2 -2.2
C 0.7 0.0 -0.7
C -0.3 0.9 0.1
C -1.0 2.1 -0.5
C 0.0 0.6 1.5
N -0.3 -0.8 1.4
C 0.7 -1.8 1.8
C -0.4 -0.6 -0.1
O -1.3 -1.4 -0.8
H 1.2 1.0 -2.6
H 1.2 -0.7 -2.7
H -0.3 0.2 -2.6
H 1.7 -0.1 -0.3
H -1.9 2.2 0.1
H -0.4 3.0 -0.4
H -1.3 1.9 -1.5
H -0.7 1.1 2.2
H 1.1 0.8 1.9
H 0.8 -1.8 2.9
H 0.4 -2.8 1.5
H 1.7 -1.6 1.4
H -2.1 -1.5 -0.3

22
transition state, 1.44 eV above the reactant
C 0.5 0.3 -2.5
C 0.8 0.2 -1.0
C 0.5 1.4 -0.1
C -0.9 1.9 -0.2
C 0.7 0.8 1.3
N 0.1 -0.6 1.1
C -0.1 -1.6 2.1
C 0.1 -0.8 -0.2
O -0.6 -1.8 -0.8
H 1.0 1.2 -2.9
H 0.7 -0.6 -3.0
H -0.6 0.4 -2.6
H 1.9 -0.0 -0.9
H -1.7 1.2 0.1
H -1.1 2.7 0.4
H -1.2 2.2 -1.2
H 0.1 1.3 2.1
H 1.7 0.6 1.6
H -0.7 -1.2 2.9
H -0.5 -2.5 1.7
H 0.9 -1.9 2.5
H -1.3 -2.1 -0.2

22
product, -1.24 eV relative to the reactant
C 0.3 0.3 -2.1
C 0.8 0.2 -0.6
C 0.6 1.4 0.2
C -0.8 2.1 0.2
C 1.6 2.0 0.8
N -0.7 -1.0 1.0
C -1.3 -2.2 1.5
C 0.1 -1.0 0.0
O 0.6 -2.2 -0.5
H 0.7 1.1 -2.5
H 0.5 -0.6 -2.6
H -0.8 0.4 -2.1
H 1.8 -0.1 -0.6
H -1.5 1.4 0.5
H -0.8 3.0 0.8
H -1.1 2.4 -0.8
H 1.5 2.9 1.4
H 2.6 1.5 0.8
H -2.0 -2.0 2.2
H -1.7 -2.8 0.7
H -0.5 -2.8 1.9
H 0.2 -2.9 -0.1

Bond lengths, start to saddle to product (Å; atoms in order): C3–C8 1.52, 2.27, 2.52; C5–N6 1.49, 1.52, 3.78


CC[C@H]1CC[C@@H](O)C1 → CCC1CC=CC1.O (loss of water)

22
reactant, positions in Å
C -2.4 -1.1 -1.1
C -0.9 -1.3 -0.9
C -0.1 -0.0 -0.6
C -0.5 0.7 0.7
C 0.6 1.6 1.0
C 1.8 0.7 0.7
O 2.1 -0.1 1.9
C 1.4 -0.3 -0.4
H -2.9 -2.0 -1.4
H -2.5 -0.3 -1.9
H -2.9 -0.7 -0.2
H -0.7 -2.0 -0.1
H -0.4 -1.8 -1.8
H -0.3 0.6 -1.4
H -1.5 1.2 0.6
H -0.6 -0.0 1.5
H 0.6 2.4 0.2
H 0.7 2.0 1.9
H 2.7 1.3 0.4
H 2.4 0.5 2.6
H 2.0 -0.1 -1.3
H 1.6 -1.3 -0.0

22
transition state, 3.10 eV above the reactant
C -2.4 -1.1 -1.2
C -0.9 -1.4 -0.9
C -0.2 -0.1 -0.7
C -0.7 0.8 0.5
C 0.5 1.6 1.0
C 1.7 1.0 0.4
O 2.3 0.2 2.1
C 1.3 -0.3 -0.3
H -2.9 -2.1 -1.4
H -2.5 -0.5 -2.1
H -2.9 -0.6 -0.4
H -0.8 -2.0 0.0
H -0.4 -1.9 -1.7
H -0.2 0.6 -1.5
H -1.5 1.4 0.3
H -1.0 0.1 1.3
H 0.5 2.6 1.2
H 1.2 1.0 2.0
H 2.6 1.5 0.2
H 3.0 0.7 2.5
H 1.9 -0.4 -1.2
H 1.5 -1.1 0.3

22
product, +0.34 eV relative to the reactant
C -2.2 -1.3 -0.9
C -0.7 -1.3 -0.7
C -0.1 0.1 -0.8
C -0.6 1.1 0.3
C 0.7 1.9 0.6
C 1.7 1.4 -0.0
O 1.2 -0.6 2.6
C 1.4 0.1 -0.8
H -2.6 -2.3 -0.8
H -2.5 -0.9 -1.8
H -2.7 -0.7 -0.1
H -0.4 -1.7 0.2
H -0.3 -1.9 -1.5
H -0.4 0.5 -1.8
H -1.4 1.7 -0.0
H -0.9 0.5 1.2
H 0.6 2.8 1.2
H 1.4 0.1 2.1
H 2.7 1.8 0.1
H 1.7 -0.5 3.4
H 1.9 0.1 -1.7
H 1.8 -0.8 -0.2

Bond lengths, start to saddle to product (Å; atoms in order): C5–H18 1.09, 1.37, 2.44; C6–O7 1.43, 1.93, 3.34; O7–H18 2.61, 1.30, 0.96